Lowest calculated barriers found (electronic energies, gas phase; reactants and products apart; closed-shell steps only; ±3 kJ/mol)

# CC(N)C#CCl.C[C@H]1C[C@H]1SP
- C[C@@H](N)/C=C(\Cl)PS[C@@H]1C[C@@H]1C: barrier 157 kJ/mol, ΔE = -201 kJ/mol

# CC/C(O)=C(\F)CC
- CCC(=O)C(F)CC: barrier 249 kJ/mol, ΔE = -57 kJ/mol
- C.C=C(F)C(=O)CC: barrier 284 kJ/mol, ΔE = 30 kJ/mol
- CC=C=C(F)CC.O: barrier 361 kJ/mol, ΔE = 114 kJ/mol
- CC.CCC(F)=C=O: barrier 385 kJ/mol, ΔE = 123 kJ/mol

# C[C@H](Cl)CN1CO[C@@H]1N
- C=O.CC(Cl)C/N=C\N: barrier 119 kJ/mol, ΔE = 13 kJ/mol
- C=NCC(C)Cl.NC=O: barrier 153 kJ/mol, ΔE = -36 kJ/mol
- C/C=C/N1COC1N.Cl: barrier 238 kJ/mol, ΔE = 75 kJ/mol
- C=CCN1COC1N.Cl: barrier 259 kJ/mol, ΔE = 93 kJ/mol